Computed reactions and their energies (gas phase, no zero-point energy; products apart, ions in contact)

C[C@]1(C(=O)Br)CO[C@@H:1]2[O:2][C@H:3]12 → CC1(C(=O)Br)CO[CH2:1][C:3]1=[O:2] (rearrangement): broken C1–O2, C3–H4; formed C1–H4; ΔE -0.76 ± 0.03 eV

C[C@]1(C(=O)Br)CO[C@@H:1]2[O:2][C@H:3]12 → CC1(C(=O)Br)CO[C:1](=[O:2])[CH2:3]1 (rearrangement): broken C1–H4, O2–C3; formed C3–H4; ΔE -1.67 ± 0.03 eV

COC1=[C:4]=CNC[CH:3]1[O:2][CH2:1]C → COC1=[CH:3]CNC=[CH:4]1.C[CH:1]=[O:2] (loss of acetaldehyde): broken C1–H5, O2–C3; formed C4–H5; ΔE -1.28 ± 0.03 eV

CCO[CH:1]1C[NH:2]C=C=C1OC → CCO[C:1]1=C(OC)[C-]=C[NH2+:2]C1 (hydrogen shift): broken C1–H3; formed N2–H3; ΔE 1.42 ± 0.03 eV

NSC(=[C:1]=O)[C@@H:2]1[CH2:3][C@H:4]1[F:5] → NS/C([C:1](=O)[F:5])=[CH:2]/[CH:4]=[CH2:3] (rearrangement): broken C2–C3, C4–F5; formed C1–F5; ΔE -1.22 ± 0.03 eV

NSC(=[C:1]=O)[C@@H:2]1[CH2:3][C@H:4]1F → NS/C([CH:1]=O)=[CH:2]/[C:4](F)=[CH2:3] (rearrangement): broken C2–C3, C4–H5; formed C1–H5; ΔE -0.54 ± 0.03 eV

O=[C:2]=C(S[NH2:1])[C@@H]1C[C@H]1F → [O-]/[CH:2]=C(/[S+]=[NH:1])[C@@H]1C[C@H]1F ([1,4] hydrogen shift): broken N1–H3; formed C2–H3; ΔE 0.52 ± 0.03 eV

NSC(=[C:1]=O)[C@@H:2]1C[C@H:3]1F → NSC1=[CH:2]C[CH:3](F)[C:1]1=O ([1,3] shift of a group): broken C2–C3; formed C1–C3; ΔE -1.32 ± 0.03 eV

O=C=[C:3]([C@@H]1C[C@H]1F)[S:2][NH2:1] → O=C=[CH:3][C@@H]1C[C@H]1F.[NH:1]=[S:2] (fragmentation): broken N1–H4, S2–C3; formed C3–H4; ΔE 1.84 ± 0.09 eV

NSC(=C=O)[C@@H]1[CH2:1][C@H:2]1[F:3] → NSC(=C=O)C1[CH:1]=[CH:2]1.[FH:3] (loss of hydrogen fluoride): broken C1–H4, C2–F3; formed F3–H4; ΔE 1.59 ± 0.03 eV

C[C:1](C)(NOCN)[Br:2] → C[C:1](C)=[NH+]OCN.[Br-:2] (dissociation): broken C1–Br2; ΔE -0.09 ± 0.03 eV

C[C:1](Br)([CH3:2])[NH:3][O:4]CN → C[C:1](Br)([NH:3][CH3:2])[O:4]CN (rearrangement): broken C1–C2, N3–O4; formed C1–O4, C2–N3; ΔE -1.24 ± 0.02 eV